Isomers by computed energy, kcal/mol (electronic energies, gas phase; best shapes found; from a machine-learned potential, ±0.6 kcal/mol)

| isomer | energy |
|---|---|
| C=C(CC)N(C)C(=O)Br | 0 |
| C=C(CC)/N=C(\Br)OC | 17 |
| CCC1=NC(Br)(OC)C1 | 24 |
| CO/C(Br)=N/C1(C)CC1 | 26 |
| CC/C(C)=N/C1(Br)CO1 | 28 |